Calculated reactions (electronic energies, gas phase; reactants and products apart; from a machine-learned potential, ±1.2 kJ/mol)

C#[CH:1].[NH2:2][OH:3]>>C#[CH:1].[NH3+:2][O-:3]
broken C1–H4, O3–H5; formed C1–H5, H4–N2
activation energy 125 kJ/mol, ΔE = 103 kJ/mol

C#[CH:1].O[NH2:2]>>[CH-]=[CH:1][NH2+:2]O
formed C1–N2
activation energy 148 kJ/mol, ΔE = 118 kJ/mol

N[OH:3].[CH:1]#[CH:2]>>N[O:3][CH:2]=[CH2:1]
broken O3–H4; formed C1–H4, C2–O3
activation energy 202 kJ/mol, ΔE = -138 kJ/mol